Isomers by computed energy, eV (gas phase, electronic energies; best shapes found; machine-learned potential, ±0.03 eV)

| isomer | energy |
|---|---|
| O=C=N/N=C/CCl | 0.00 |
| O=C=N/N=C\CCl | 0.05 |
| C=C=NNC(=O)Cl | 0.47 |
| O=C(Cl)N1CC=N1 | 0.53 |
| C=C/N=N/C(=O)Cl | 0.67 |

| isomer | energy |
|---|---|
| C=C(C)OC(N)C(=O)Cl | 0.00 |
| C=C1CO[C@H](Cl)[C@H](N)O1 | 0.32 |
| CC(=O)COC(Cl)C=N | 0.43 |
| C=C(O)COC(Cl)C=N | 0.88 |

| isomer | energy |
|---|---|
| C=P/N=C\C=C\N | 0.00 |
| C/P=N/C=C/C=N | 0.01 |
| C/P=N/C=C\C=N | 0.01 |
| C/P=N\C=C/C=N | 0.01 |
| CP12=NC1C2C=N | 0.02 |

| isomer | energy |
|---|---|
| CC[C@@H]1C[C@H](O)O[Si@@H]1S | 0.00 |
| CO[C@H]1C[C@@H](C)[Si@@H](S)O1 | 0.39 |
| C[C@@H]1CC[O+](C)[Si@@]1([O-])S | 0.49 |
| CO/C=C/[C@@H](C)[Si@H](O)S | 0.91 |
| CCCC(OC)O[SiH]=S | 0.91 |
| COCCC(C)[Si](=O)S | 1.23 |
| C=CCC(OC)O[SiH2]S | 1.50 |

| isomer | energy |
|---|---|
| CN(C)C(=O)CCC=O | 0.00 |
| C/C=C/OC(=O)N(C)C | 0.19 |
| C=CCOC(=O)N(C)C | 0.31 |
| CN(C)C(=O)OC1CC1 | 0.62 |
| CN(C)[C@]1(O)O[C@@H]2C[C@@H]21 | 2.36 |

| isomer | energy |
|---|---|
| C[C@H]1C=NC[C@@H](Br)O1 | 0.00 |
| CC(Br)/C=N\CC=O | 0.29 |
| C=C/C=N\CC(O)Br | 0.36 |
| CC(O)/C=N\C=C\Br | 0.69 |